Calculated relative energies of isomers, kJ/mol (gas phase, electronic energies; best shapes found; ±1.8 kJ/mol)

CCC(=O)NC < CC/C(O)=N\C < CCC(=N)OC < C/C=C(\O)NC < C/C=C(/O)NC < CNC1(O)CC1 < C/C=C(\[O-])[NH2+]C
0, 57, 67, 104, 111, 158, 182